Calculated reactions, lowest barriers found (electronic energies, gas phase; products apart; closed-shell steps only; from a machine-learned potential, ±3 kJ/mol)

Reactant: CC(=O)C(F)COC(F)(F)F
Product: CC(=O)/C=C/OC(F)(F)F.F
Barrier: 285 kJ/mol
Reaction energy: +42 kJ/mol

Reactant: CC(=O)C(F)COC(F)(F)F
Product: C=C(F)C(C)=O.OC(F)(F)F
Barrier: 287 kJ/mol
Reaction energy: +50 kJ/mol

Reactant: CC(=O)C(F)COC(F)(F)F
Product: C/C(O)=C(\F)COC(F)(F)F
Barrier: 298 kJ/mol
Reaction energy: +53 kJ/mol

Reactant: CC(=O)C(F)COC(F)(F)F
Product: CC(=O)C(F)CF.O=C(F)F
Barrier: 320 kJ/mol
Reaction energy: +49 kJ/mol

Reactant: CC(=O)C(F)COC(F)(F)F
Product: C=C=O.FCCOC(F)(F)F
Barrier: 395 kJ/mol
Reaction energy: +119 kJ/mol

Reactant: N#Cc1ccc(CC(F)F)cc1
Product: F.N#Cc1ccc(/C=C/F)cc1
Barrier: 281 kJ/mol
Reaction energy: +85 kJ/mol

Reactant: C[Si](C)(C)CC(F)S(C)(=O)=O
Product: C=CS(C)(=O)=O.C[Si](C)(C)F
Barrier: 187 kJ/mol
Reaction energy: -92 kJ/mol

Reactant: C[Si](C)(C)CC(F)S(C)(=O)=O
Product: C=CF.CS(=O)O[Si](C)(C)C
Barrier: 212 kJ/mol
Reaction energy: +4 kJ/mol

Reactant: C[Si](C)(C)CC(F)S(C)(=O)=O
Product: C=S(=O)(O)C(F)C[Si](C)(C)C
Barrier: 265 kJ/mol
Reaction energy: +190 kJ/mol

Reactant: C[Si](C)(C)CC(F)S(C)(=O)=O
Product: C[Si](C)(C)/C=C/S(C)(=O)=O.F
Barrier: 269 kJ/mol
Reaction energy: +50 kJ/mol

Reactant: C[Si](C)(C)CC(F)S(C)(=O)=O
Product: C[Si]1(C)CC(F)S(C)(=O)(O)C1
Barrier: 338 kJ/mol
Reaction energy: +212 kJ/mol

Reactant: FC(F)C(F)COC(F)(F)F
Product: F.FC(F)/C=C/OC(F)(F)F
Barrier: 289 kJ/mol
Reaction energy: +52 kJ/mol

Reactant: FC(F)C(F)COC(F)(F)F
Product: F.FC(F)/C=C\OC(F)(F)F
Barrier: 302 kJ/mol
Reaction energy: +52 kJ/mol

Reactant: FC(F)C(F)COC(F)(F)F
Product: F.F/C=C(/F)COC(F)(F)F
Barrier: 316 kJ/mol
Reaction energy: +100 kJ/mol

Reactant: FC(F)C(F)COC(F)(F)F
Product: FCC(F)C(F)F.O=C(F)F
Barrier: 316 kJ/mol
Reaction energy: +47 kJ/mol

Reactant: FC(F)C(F)COC(F)(F)F
Product: FCC(OC(F)(F)F)C(F)F
Barrier: 325 kJ/mol
Reaction energy: +7 kJ/mol

Reactant: FC(F)C(F)COC(F)(F)F
Product: F.F/C=C(\F)COC(F)(F)F
Barrier: 326 kJ/mol
Reaction energy: +97 kJ/mol

Reactant: FC(F)C(F)COC(F)(F)F
Product: F.FC(F)=CCOC(F)(F)F
Barrier: 343 kJ/mol
Reaction energy: +66 kJ/mol

Reactant: FC(F)C(F)COC(F)(F)F
Product: CC(F)(OC(F)(F)F)C(F)F
Barrier: 361 kJ/mol
Reaction energy: -30 kJ/mol

Reactant: FC(F)C(F)COC(F)(F)F
Product: FC(F)(F)CCOC(F)(F)F
Barrier: 395 kJ/mol
Reaction energy: -68 kJ/mol